Calculated reaction energies (gas phase, electronic energies; products apart; closed-shell steps only; ±0.6 kcal/mol)

reactant: CCN(C)C(Cl)[O:1][NH:2][CH3:3]
product: CCN(C)C(Cl)[OH:1].[NH:2]=[CH2:3]
bonds: broken O1–N2, C3–H4; formed O1–H4
reaction energy: -17.0 kcal/mol